Calculated reactions, lowest barriers found (gas phase, electronic energies; reactants and products apart; closed-shell steps only)

product, barrier, reaction energy (kcal/mol)

**C=C(C)/C=N/C.CP(C)C**
CN/C=C(/C)CCP(C)C	51.7 ± 0.7	-13.0 ± 0.7
C/N=C/C(C)(C)CP(C)C	91.0 ± 0.7	-17.7 ± 0.7

* * *

**NCCCCOP(=O)(O)O**
C=CCCN.O=P(O)(O)O	44.7 ± 0.7	18.2 ± 0.7
NCCC1COP1(O)(O)O	57.4 ± 0.7	34.2 ± 0.7
NCCCC1OP1(O)(O)O	72.7 ± 0.7	44.9 ± 0.7
NCCCOP1(O)(O)CO1	116.0 ± 0.7	63.4 ± 0.7

* * *

**C=NC(Br)C(=C)CF**
C#N.C/C(=C\Br)CF	49.4 ± 0.6	1.9 ± 0.6
FCC1(Br)C=NCC1	51.9 ± 0.6	-21.2 ± 0.6
F/C=C1\CCNC1Br	65.8 ± 0.6	-18.6 ± 0.6
C#CCF.C/N=C\Br	68.6 ± 0.6	36.7 ± 0.6
F/C=C1/CCNC1Br	69.5 ± 2.1	-17.8 ± 0.6
C=C1[C@@H](Br)NC[C@H]1F	95.6 ± 0.6	-17.5 ± 0.6

* * *

**CC/C=C/C(Cl)CC**
C/C=C\C=C\CC.Cl	51.9 ± 0.6	15.8 ± 0.6
C/C=C\C=C/CC.Cl	55.0 ± 0.6	17.0 ± 0.6
CCC=C=CCC.Cl	60.1 ± 0.6	30.1 ± 0.6
C=C.CCC/C=C/Cl	64.1 ± 0.6	29.6 ± 0.6
CCC[C@H]1[C@H](C)[C@H]1Cl	89.0 ± 2.1	8.7 ± 0.6

* * *

**CC(=O)C/N=C/C1CC1**
C=C(C)O.N#CC1CC1	52.7 ± 0.6	9.5 ± 0.6
C=CC/C=N/CC(C)=O	61.9 ± 2.1	-3.6 ± 0.6
C[C@H]1C=N[C@H](C2CC2)O1	64.3 ± 0.7	-0.6 ± 0.6
C/C(O)=C\N=C\C1CC1	64.8 ± 0.6	5.6 ± 0.6
C=C(O)C/N=C/C1CC1	69.3 ± 0.6	9.9 ± 0.6
CC(=O)CNC=C1CC1	73.7 ± 0.6	16.0 ± 0.6
C=C=O.C=NCC1CC1	75.1 ± 0.6	33.5 ± 0.6
CC/C=C/N=C/C(C)=O	84.3 ± 0.6	-10.0 ± 0.6

* * *

**C/C(O)=C(\CO)CC(C)NS**
C/C=N\S.C=C(CO)C(C)O	62.4 ± 0.8	23.8 ± 0.8
C=C(CC(C)NS)C(C)=O.O	64.6 ± 0.8	1.2 ± 0.8
C=C(O)C(=C)CC(C)NS.O	65.3 ± 0.8	13.6 ± 0.8
C/C(O)=C/CC(C)NS.C=O	74.5 ± 0.8	22.7 ± 0.8
C[C@H](C[C@@H]1[C@H](O)[C@@]1(C)O)NS	80.6 ± 0.8	15.6 ± 0.8
C=C=C(CO)CC(C)NS.O	82.0 ± 0.8	32.6 ± 0.8
C.CC(CC(=C=O)CO)NS	94.8 ± 0.8	19.0 ± 0.8
C[C@]1(O)C[C@@H](NS)C[C@H]1CO	109.3 ± 0.8	-11.1 ± 0.8

* * *

**COC1=C(CO)C1C**
C=C/C(=C/CO)OC	49.0 ± 2.0	-31.6 ± 0.3
C=C=C(OC)C(C)O	53.6 ± 0.4	-22.3 ± 0.3
C=C1[C@H](C)[C@]1(O)OC	61.8 ± 0.4	-16.4 ± 0.3
C/C=C(/OC)C1CO1	68.6 ± 0.4	-19.9 ± 0.3
C=C1C(C)=C1OC.O	71.6 ± 0.3	8.9 ± 0.3

* * *

**C#CN(C)C(CO)CO**
CN1[C]COCC1CO	50.3 ± 0.7	0.7 ± 0.6
C=C=NC.O/C=C\CO	53.3 ± 0.6	0.4 ± 0.6
C#CN(C)C(=C)CO.O	76.6 ± 0.6	9.6 ± 0.6
C#CN(C)CCO.C=O	101.8 ± 0.6	21.4 ± 0.6